Lowest calculated barriers found (gas phase, electronic energies; products apart; ±0.6 kcal/mol)

Reactions of C=COC(CC)CP
1. CC/C=C/P.CC=O; reaction energy 8 kcal/mol   barrier 46 kcal/mol  (loss of acetaldehyde)
2. CC/C=C\P.CC=O; reaction energy 8 kcal/mol   barrier 47 kcal/mol  (loss of acetaldehyde)
3. C/C=C/CP.CC=O; reaction energy 6 kcal/mol   barrier 48 kcal/mol  (loss of acetaldehyde)
4. CC[C@@H]1CP[C@H](C)O1; reaction energy -22 kcal/mol   barrier 52 kcal/mol
5. CC[C@@H]1CP[C@@H](C)O1; reaction energy -21 kcal/mol   barrier 53 kcal/mol
6. C/C=C/CP.C=CO; reaction energy 16 kcal/mol   barrier 67 kcal/mol
7. C=COC(=C)CC.P; reaction energy 23 kcal/mol   barrier 77 kcal/mol
8. C#C.CCC(O)CP; reaction energy 34 kcal/mol   barrier 83 kcal/mol  (loss of acetylene)
9. C[C@@H]1CC[C@@H](CP)O1; reaction energy -18 kcal/mol   barrier 95 kcal/mol